Easiest reactions found, calculated (gas phase, no zero-point energy; relative to separate molecules; products apart, ions in contact; closed-shell steps only; ±3 kJ/mol)

From C=C[C@@H](CF)[C@@H](Br)P(C)N
* C=C[C@@H](CF)[C@H](C)P(N)Br, Ea = 238 kJ/mol, energy change -71 kJ/mol
* C=CC(=C)C(Br)P(C)N.F, Ea = 256 kJ/mol, energy change 34 kJ/mol
* C[C@H]1NP(C)[C@H](Br)[C@@H]1CF, Ea = 273 kJ/mol, energy change -57 kJ/mol
* CP1NCC[C@@H](CF)[C@H]1Br, Ea = 292 kJ/mol, energy change -60 kJ/mol
* C[C@H]1CP(N)[C@H](Br)[C@@H]1CF, Ea = 377 kJ/mol, energy change -75 kJ/mol
* C=CC(CF)CBr.CP=N, Ea = 386 kJ/mol, energy change 136 kJ/mol


From BrC1=NCC1.C[C@@]12CO[C@@H]1S2
* C[C@]1(C=O)CN2CC[C@]2(Br)S1, Ea = 101 kJ/mol, energy change -237 kJ/mol


From CS[C@@H]1O[C@](C)(Br)[C@@H]1C
* Br.C=C1O[C@@H](SC)[C@H]1C, Ea = 144 kJ/mol, energy change 94 kJ/mol
* C/C=C(/C)Br.CSC=O, Ea = 271 kJ/mol, energy change 12 kJ/mol
* CO[C@](C)(Br)[C@H](C)C=S, Ea = 320 kJ/mol, energy change 13 kJ/mol


From CC/C(Cl)=C(/C)F
* C=C=C(Cl)CC.F, Ea = 313 kJ/mol, energy change 118 kJ/mol
* CC=C=C(C)F.Cl, Ea = 321 kJ/mol, energy change 135 kJ/mol
* CC/C(F)=C(/C)Cl, Ea = 351 kJ/mol, energy change 1 kJ/mol
* C=C(F)/C(Cl)=C\C.[H][H], Ea = 380 kJ/mol, energy change 160 kJ/mol
* CC/C(Cl)=C\CF, Ea = 453 kJ/mol, energy change 20 kJ/mol


From C[C@@H]1[C@@H](N)[C@@]1(Cl)Br
* Br.C/C=C(\Cl)C=N, Ea = 111 kJ/mol, energy change -4 kJ/mol
* C/C=C(/Br)C(N)Cl, Ea = 130 kJ/mol, energy change -59 kJ/mol
* CC1=C(Cl)C1[NH3+].[Br-], Ea = 272 kJ/mol, energy change 101 kJ/mol
* C[C@H]1[C@H](Cl)[C@]1(N)Br, Ea = 329 kJ/mol, energy change -19 kJ/mol


From NC1=CN1S.NOC(=O)SN
* NO[C@@]([O-])(SN)[C@H]1C(N)=[N+]1S, Ea = 28 kJ/mol, energy change -18 kJ/mol